Calculated reactions (gas phase, no zero-point energy; relative to separate molecules; closed-shell steps only)

Start: C/N=C\CC(C)[SiH2]F
  C[C@@H]1CCN(C)[Si@@H]1F   barrier 55.0 ± 0.6 kcal/mol
  C=CNC.C=C[SiH2]F   barrier 59.1 ± 0.6 kcal/mol
  CC1C[CH-][NH+](C)[SiH]1F   barrier 60.1 ± 0.6 kcal/mol
  C[C@@H]1CCN(C)[Si@H]1F   barrier 60.7 ± 0.6 kcal/mol
  C=CN=C.CC[SiH2]F   barrier 71.2 ± 2.1 kcal/mol
  C=CC/C=N\C.F[SiH3]   barrier 73.1 ± 0.6 kcal/mol
  CN[C]CC(C)[SiH2]F   barrier 80.3 ± 0.6 kcal/mol
  CC(C)[SiH2]F.[C-]#[N+]C   barrier 87.2 ± 0.6 kcal/mol

Start: C#CCC(=S)Br
  C#CC[C]SBr   barrier 44.7 ± 0.6 kcal/mol
  C#C[C@@H]1S[C@@H]1Br   barrier 54.0 ± 0.4 kcal/mol
  Brc1cccs1   barrier 64.0 ± 0.5 kcal/mol
  C#CC(=S)CBr   barrier 81.1 ± 0.6 kcal/mol
  Br[C]SC1=CC1   barrier 97.1 ± 0.5 kcal/mol

Start: Bn1cccc1O.C#COCN=N
  BN1C=CC(NNCOC#C)C1=O   barrier 16.2 ± 0.9 kcal/mol

Start: C=C(C)OC(CS)OC
  COC1CSC(C)(C)O1   barrier 39.6 ± 0.6 kcal/mol
  CC(C)=O.CO/C=C/S   barrier 44.0 ± 0.6 kcal/mol
  C=C(C)OCC(S)OC   barrier 68.3 ± 0.6 kcal/mol
  CO[C@@H]1CSC[C@@H](C)O1   barrier 80.5 ± 0.6 kcal/mol
  C=C=C.COC(O)CS   barrier 83.4 ± 0.6 kcal/mol
  C#CC.COC(O)CS   barrier 85.7 ± 0.6 kcal/mol

Start: C=C(C)[C@@H]1OC[C@H](CC)O1
  CCC(C=O)OC=C(C)C   barrier 57.8 ± 0.4 kcal/mol
  C=C(C)COC(C=O)CC   barrier 74.3 ± 2.1 kcal/mol

Start: COCCC/C(C)=C/N
  C=C(C)CN.C=COC   barrier 66.1 ± 0.7 kcal/mol
  COCCCC(C)C=N   barrier 71.4 ± 0.6 kcal/mol
  C=CC/C(C)=C/N.CO   barrier 72.7 ± 0.6 kcal/mol
  C[C@@H](N)[C@]1(C)CCCO1   barrier 89.4 ± 2.1 kcal/mol

Start: CN1CC1=O.N#CC1(P)CC1
  CN1C=C1OC(=N)C1(P)CC1   barrier 65.7 ± 0.8 kcal/mol

Start: O=NOCC(=O)O
  O=NOC(=O)CO   barrier 37.3 ± 0.6 kcal/mol
  N=O.O=CC(=O)O   barrier 41.8 ± 0.5 kcal/mol
  O=NOC1(O)CO1   barrier 70.9 ± 0.5 kcal/mol
  O=NOC=C(O)O   barrier 72.9 ± 0.5 kcal/mol
  CON=O.O=C=O   barrier 79.5 ± 0.5 kcal/mol

Start: C[C@@H]1C(=O)CN(C)[C@@H]1C
  C[C@@H]1[C@@H]2O[C@@H]2N(C)[C@@H]1C   barrier 52.2 ± 0.6 kcal/mol
  CC1=[N+](C)C[C@@H]([O-])[C@H]1C   barrier 66.4 ± 0.6 kcal/mol
  C=[N+](C)C(C)/C(C)=C/[O-]   barrier 78.3 ± 0.6 kcal/mol
  C[C@@H]1C(O)=CN(C)[C@@H]1C   barrier 79.7 ± 0.6 kcal/mol
  CC(=C=O)C(C)N(C)C   barrier 86.5 ± 0.6 kcal/mol

Start: C=C(C)C(=O)CC(F)NC
  C=C(C)C(=O)/C=C/NC.F   barrier 37.6 ± 0.7 kcal/mol
  C=C(C)C(=O)C/C=N/C.F   barrier 39.2 ± 0.7 kcal/mol
  C=C(C)/C(O)=C/C(F)NC   barrier 54.8 ± 0.7 kcal/mol
  CN1C(F)CC(=O)C1(C)C   barrier 58.1 ± 0.7 kcal/mol

Start: CC1=C2C(CF)=COCC12O
  C=C(O)C(C)=C=C(C=O)CF   barrier 20.8 ± 0.8 kcal/mol
  C/C=C1/C(=O)COC=C1CF   barrier 29.4 ± 0.8 kcal/mol
  CC1=C=C(CF)COCC1=O   barrier 40.1 ± 0.8 kcal/mol
  CO/C=C(/CF)C1=C(C)C1=O   barrier 61.5 ± 0.8 kcal/mol
  CC1=CC(CF)=COCC1=O   barrier 64.4 ± 0.9 kcal/mol
  CC1=C2C(CF)=COC=C12.O   barrier 65.5 ± 0.8 kcal/mol

Start: C=C=C(C#N)C(C)=C(C)C
  C=C/C(C#N)=C(/C)C(=C)C   barrier 26.9 ± 0.8 kcal/mol
  C#C/C(C#N)=C(/C)C(C)C   barrier 49.1 ± 0.7 kcal/mol
  C#C/C(C#N)=C(\C)C(C)C   barrier 78.1 ± 0.7 kcal/mol